Computed reactant, transition state and product (gas phase, electronic energies; ±0.5 kcal/mol)

BC(Br)C1(Cl)CC1 → BCl.BrC=C1CC1

Start (Å)
B 1.096 -0.042 -1.842
C 0.954 -0.471 -0.332
Br 2.631 -0.342 0.672
C -0.107 0.389 0.287
Cl 0.079 2.081 -0.209
C -1.508 -0.123 0.416
C -0.661 0.125 1.643
H 2.106 0.384 -2.290
H 0.131 -0.187 -2.523
H 0.658 -1.516 -0.238
H -1.691 -1.143 0.112
H -2.303 0.575 0.208
H -0.902 0.982 2.252
H -0.251 -0.724 2.170

Saddle point (Å), 21.6 kcal/mol above the start
B 0.880 0.480 -1.605
C 0.950 -0.720 -0.384
Br 2.608 -0.816 0.581
C -0.095 -0.097 0.301
Cl 0.026 2.010 -0.702
C -1.515 -0.297 0.573
C -0.544 0.230 1.645
H 1.988 0.799 -1.894
H 0.108 0.112 -2.433
H 0.726 -1.658 -0.872
H -1.856 -1.323 0.591
H -2.211 0.432 0.191
H -0.671 1.264 1.920
H -0.164 -0.430 2.413

Product (Å), 1.1 kcal/mol from the start
B 0.550 1.138 -1.738
C 1.089 -1.100 -0.129
Br 2.832 -0.901 0.570
C 0.033 -0.624 0.497
Cl -0.055 2.499 -0.822
C -1.425 -0.485 0.549
C -0.520 0.066 1.655
H 1.722 1.034 -1.865
H -0.242 0.458 -2.298
H 1.053 -1.653 -1.054
H -2.010 -1.368 0.764
H -1.889 0.235 -0.111
H -0.401 1.140 1.704
H -0.502 -0.452 2.603

Changing bonds at start, saddle and product (Å; atoms numbered as listed): B1-C2 1.58, 1.71, 2.81; C4-Cl5 1.77, 2.34, 3.39; B1-Cl5 2.87, 1.97, 1.75